Calculated relative energies of isomers, kcal/mol (gas phase, no zero-point energy; best shapes found; ±0.6 kcal/mol)

isomer,energy
C=C(/C=C\OC)CC(=O)C=O,0.0
C=C1CC(=C=O)OC(OC)C1,5.7
CO[C@@H]1C[C@@]23CC(=O)[C@@]2(C3)O1,18.1
C=C1COC#COC(OC)C1,63.4

isomer,energy
CC#CN=[PH](O)Br,0.0
CC(O)=C=NPBr,7.5
CC(=C=NO)PBr,40.1
C/C=C1\N(O)P1Br,42.1
CC#CN(O)PBr,53.4

isomer,energy
C/C=C1\CCC(F)(CC)O1,0.0
C/C=C(\F)CCC(=O)CC,7.7
C/C=C(/F)CCC(=O)CC,8.9
C/C=C(\F)CC/C(O)=C\C,19.8
CC#CCCC(O)(F)CC,24.0

isomer,energy
CC/C(O)=N/C(=O)CN,0.0
CCC(=O)/N=C(\O)CN,0.8
C/C=C(/O)NC(=O)CN,6.5
NC/C(O)=N/C1(O)CC1,33.1